Computed reactant, transition state and product (electronic energies, gas phase; ±0.03 eV)

OCc1cc(-c2ccccc2)no1 → O=CC1CC(c2ccccc2)=NO1

22
reactant, positions in Å
C -1.203 0.563 -0.722
C -2.121 1.423 -0.224
O -1.864 1.682 1.068
N -0.737 0.960 1.455
C -0.347 0.300 0.390
C -3.312 2.097 -0.819
O -3.269 2.086 -2.229
C 0.835 -0.571 0.447
C 1.251 -1.265 -0.688
C 2.372 -2.086 -0.639
C 3.086 -2.220 0.545
C 2.674 -1.529 1.681
C 1.555 -0.709 1.635
H -1.160 0.171 -1.721
H -4.216 1.559 -0.537
H -3.390 3.108 -0.413
H -2.522 2.618 -2.511
H 0.702 -1.168 -1.614
H 2.685 -2.620 -1.525
H 3.956 -2.859 0.584
H 3.226 -1.629 2.605
H 1.230 -0.170 2.513

22
transition state, 3.21 eV above the reactant
C -1.414 0.520 -0.628
C -2.411 1.306 0.035
O -2.107 1.528 1.263
N -0.841 0.846 1.580
C -0.460 0.298 0.468
C -3.366 2.043 -0.861
O -2.887 1.911 -2.109
C 0.787 -0.465 0.404
C 1.167 -1.052 -0.803
C 2.351 -1.778 -0.881
C 3.158 -1.911 0.241
C 2.783 -1.320 1.446
C 1.601 -0.601 1.532
H -1.757 -0.323 -1.224
H -4.362 1.575 -0.695
H -3.452 3.067 -0.443
H -1.342 1.301 -1.507
H 0.546 -0.940 -1.680
H 2.640 -2.233 -1.817
H 4.080 -2.471 0.179
H 3.414 -1.420 2.318
H 1.303 -0.140 2.463

22
product, 0.42 eV relative to the reactant
C -1.763 -0.003 -0.650
C -2.805 0.917 -0.044
O -2.449 1.044 1.343
N -1.101 0.683 1.482
C -0.697 0.109 0.407
C -2.792 2.305 -0.666
O -2.547 2.506 -1.829
C 0.667 -0.410 0.291
C 1.105 -0.960 -0.914
C 2.402 -1.448 -1.034
C 3.270 -1.391 0.048
C 2.836 -0.847 1.256
C 1.546 -0.360 1.381
H -2.098 -1.036 -0.748
H -3.824 0.528 -0.084
H -3.033 3.121 0.036
H -1.444 0.360 -1.625
H 0.438 -1.004 -1.763
H 2.733 -1.869 -1.973
H 4.280 -1.765 -0.046
H 3.508 -0.804 2.101
H 1.201 0.063 2.313

Bond lengths, start to saddle to product (Å; atoms in order): C6–H15 1.09, 1.11, 2.14; O7–H17 0.96, 1.77, 2.42; C1–H17 3.03, 1.18, 1.09; C2–H15 2.12, 2.10, 1.09


CC(C)CC(N)(N)F → CC(C)CC(=N)N.F (loss of hydrogen fluoride)

21
reactant, positions in Å
C 1.085 -1.076 -1.925
C 0.898 -0.394 -0.574
C 1.141 -1.396 0.549
C -0.487 0.252 -0.549
C -0.883 1.045 0.688
N -1.900 1.983 0.360
N -1.334 0.228 1.759
F 0.294 1.765 1.101
H 0.353 -1.875 -2.055
H 0.959 -0.371 -2.747
H 2.079 -1.517 -2.006
H 1.638 0.402 -0.481
H 2.077 -1.928 0.384
H 1.222 -0.907 1.519
H 0.342 -2.140 0.591
H -1.261 -0.502 -0.704
H -0.549 0.939 -1.395
H -2.257 2.443 1.187
H -1.531 2.688 -0.264
H -0.648 -0.475 1.983
H -1.489 0.786 2.587

21
transition state, 1.15 eV above the reactant
C 1.093 -1.030 -1.872
C 0.792 -0.435 -0.501
C 1.036 -1.485 0.580
C -0.638 0.116 -0.539
C -1.121 0.912 0.631
N -1.785 2.055 0.406
N -1.159 0.347 1.825
F 0.586 2.326 0.197
H 0.437 -1.877 -2.089
H 0.960 -0.288 -2.657
H 2.122 -1.386 -1.916
H 1.428 0.431 -0.324
H 1.989 -1.983 0.404
H 1.108 -1.049 1.578
H 0.264 -2.259 0.576
H -1.352 -0.709 -0.660
H -0.737 0.765 -1.404
H -2.107 2.517 1.245
H -1.063 2.631 -0.077
H -0.706 -0.537 1.968
H -1.397 0.889 2.635

21
product, -0.31 eV relative to the reactant
C 1.141 -0.968 -1.794
C 0.747 -0.340 -0.463
C 1.143 -1.237 0.702
C -0.758 -0.044 -0.464
C -1.190 0.716 0.758
N -0.895 1.961 0.851
N -1.891 0.010 1.693
F 0.304 2.975 -1.197
H 0.609 -1.909 -1.950
H 0.909 -0.302 -2.622
H 2.209 -1.181 -1.817
H 1.261 0.617 -0.367
H 2.214 -1.434 0.688
H 0.901 -0.782 1.664
H 0.628 -2.199 0.639
H -1.316 -0.981 -0.540
H -0.998 0.564 -1.336
H -1.204 2.386 1.719
H -0.145 2.677 -0.401
H -1.880 -0.991 1.645
H -2.036 0.414 2.600

Changing bonds at start, saddle and product (Å; atoms numbered as listed): C5–F8 1.44, 2.26, 3.34; N6–H19 1.01, 1.04, 1.63; F8–H19 2.46, 1.70, 0.96